Loss of ethanol, calculated (gas phase, no zero-point energy; products apart; closed-shell steps only; ±0.5 kcal/mol)

reaction energy in kcal/mol
CCO/C=N/C>>CCO.[C-]#[N+]C  25.0
C[C@H](C=N)[C@](C)(O)[C@@H](C)O>>CC(=O)C(C)C=N.CCO  13.0
CCC/N=N\COCC>>C=N/N=C\CC.CCO  1.6
CC(C)C(C)OCCO>>CC(=O)C(C)C.CCO  0.3